Calculated reactions, lowest barriers found (gas phase, no zero-point energy; products apart)

reaction, barrier, reaction energy (kJ/mol)
O=C=NC1(O)CCC1 >> N#CO.O=C1CCC1  150 ± 2  +135 ± 2
O=C=NC1(O)CCC1 >> N=C=O.O=C1CCC1  194 ± 2  +31 ± 2
O=C=NC1(O)CCC1 >> O=C(O)N=C1CCC1  199 ± 2  -9 ± 2
O=C=NC1(O)CCC1 >> N#CO.OC1=CCC1  216 ± 2  +195 ± 2
O=C=NC1(O)CCC1 >> CCCC(=O)N=C=O  303 ± 2  -92 ± 2
O=C=NC1(O)CCC1 >> O.O=C=NC1=CCC1  319 ± 2  +76 ± 2
OC1(F)OC[BH-]1[NH+]1OC2=CSC=C21 >> O=C1C=[S+]C=C1N[BH-]1COC1(O)F  61 ± 9  -203 ± 9
OC1(F)OC[BH-]1[NH+]1OC2=CSC=C21 >> O=C(F)[BH-](CO)[NH+]1OC2=CSC=C21  170 ± 4  -94 ± 4
OC1(F)OC[BH-]1[NH+]1OC2=CSC=C21 >> OC1(F)BNOc2cscc2CO1  232 ± 4  -290 ± 4
C#CC(Cl)C1=NCC1 >> C#CC(Cl)C(=C)N=C  154 ± 2  -9 ± 2
C#CC(Cl)C1=NCC1 >> C=C1[C@@H](Cl)[C@@]12CC=N2  225 ± 2  +26 ± 2
C#CC(Cl)C1=NCC1 >> C#CC(Cl)C#N.C=C  227 ± 9  +36 ± 2
C#CC(Cl)C1=NCC1 >> C#C/C=C1\CC=N1.Cl  251 ± 2  +53 ± 2